Calculated reactions (gas phase, electronic energies; reactants and products apart; machine-learned potential, ±4 kJ/mol)

reactant: C[c:1]1o[nH:2][s:3][o:4]c1F.N#C/[N:5]=[CH:6]\Cl
product: C[C@:1](O[N:2]=[S:3])(C(F)=[O:4])[C@@H:6](Cl)[NH:5]C#N
bonds: broken N2-H7, S3-O4; formed C1-C6, H7-N5
reaction energy: -166 kJ/mol
barrier: 74 kJ/mol

reactant: Cc1o[nH:1]soc1F.N#C/N=[CH:2]\[Cl:3]
product: Cc1o[n:1](/[CH:2]=N\C#N)soc1F.[ClH:3]
bonds: broken N1-H4, C2-Cl3; formed N1-C2, H4-Cl3
reaction energy: -33 kJ/mol
barrier: 117 kJ/mol

reactant: C[c:1]1o[nH]so[c:2]1F.Cl/[CH:4]=N\C#[N:3]
product: C[C@:1]12ONSO[C@@:2]1(F)[C@@H:4](Cl)N=C=[N:3]2
bonds: formed C1-N3, C2-C4
reaction energy: 21 kJ/mol
barrier: 125 kJ/mol

reactant: Cl/C=N\[C:4]#[N:3].F[c:2]1os[nH]oc1[CH3:1]
product: F[C:2]1([C:4](/N=C\Cl)=[NH:3])OSNOC1=[CH2:1]
bonds: broken C1-H5; formed C2-C4, H5-N3
reaction energy: -66 kJ/mol
barrier: 167 kJ/mol

reactant: Cc1o[nH:1]soc1F.Cl/C=N\[C:3]#[N:2]
product: Cc1o[n:1]([C:3](/N=C\Cl)=[NH:2])soc1F
bonds: broken N1-H4; formed N1-C3, H4-N2
reaction energy: -64 kJ/mol
barrier: 205 kJ/mol

* * *

reactant: C[C:5]1(C=[O:6])[C:2]2([OH:3])[BH2-:1][NH+:4]21
product: C/[C:5](=C/[OH:6])[NH:4][BH2:1].[C-:2]#[O+:3]
bonds: broken B1-C2, C2-N4, C2-C5, O3-H7; formed O6-H7
reaction energy: -143 kJ/mol
barrier: 94 kJ/mol